Isomers by computed energy, kJ/mol (gas phase, electronic energies; best shapes found; ±2 kJ/mol)

| isomer | energy |
|---|---|
| NC(=S)CNNP | 0 |
| CC(=N)SNNP | 55 |
| C=C(N)SNNP | 98 |

| isomer | energy |
|---|---|
| C=C(C)C(=S)OC[SiH3] | 0 |
| [SiH3]COC(=S)C1CC1 | 30 |
| SC1(C2CC2)OC[SiH2]1 | 87 |
| [SiH3]COC(S)=C1CC1 | 150 |